Loss of hydrogen chloride, calculated (electronic energies, gas phase; products apart; closed-shell steps only; from a machine-learned potential, ±0.6 kcal/mol)

(barrier, reaction energy; kcal/mol)
- C#C[C@](C)(Cl)[C@](Cl)(Br)CBr → C#CC(=C)C(Cl)(Br)CBr.Cl: 52.6, 10.1
- OC[C@H](Cl)[C@@H]1CO1 → Cl.O/C=C/C1CO1: 61.7, 14.7
- C[C@H]([C@@H](N)CO)[C@@H](Cl)CS → C[C@@H](/C=C/S)[C@@H](N)CO.Cl: 57.3, 19.1
- CC(Cl)C1(Br)CC1 → C=CC1(Br)CC1.Cl: 54.0, 20.5
- CCOC(C=S)(NOCl)OO → CCOC(C=S)(N=O)OO.Cl: 15.2, -9.2
- N/C=N/[C@H]1N[C@]1(Cl)CBr → Cl.N/C=N/C1N=C1CBr: 47.0, 24.0
- OCC(Cl)Cc1ccccc1 → Cl.OC/C=C/c1ccccc1: 51.1, 18.4
- CC(=O)OC(Cl)CO → CC(=O)O/C=C\O.Cl: 49.8, 16.4
- CC(=N)[C@@]1(Cl)N[C@H](C)N1 → CC(=N)C1=NC(C)N1.Cl: 9.6, 11.1
- OCC(Cl)C(F)(F)F → Cl.O=CCC(F)(F)F: 67.6, 5.8
- C=CCC(Cl)CO → C=CC/C=C/O.Cl: 59.2, 17.4
- OCC(Cl)C1CC1 → Cl.O/C=C\C1CC1: 55.0, 16.5
- C=C(Cl)C(C)N=O → C=C=C(C)N=O.Cl: 69.8, 24.7
- OCC(Cl)c1ccc(F)cc1 → Cl.O/C=C\c1ccc(F)cc1: 53.5, 13.9
- CCCC(S)(Cl)/C(C)=C/O → CCCC(=S)/C(C)=C/O.Cl: 29.8, 5.4